Isomers, calculated energies in kcal/mol (gas phase, no zero-point energy; best shapes found; ±0.6 kcal/mol)

| isomer | energy |
|---|---|
| C=C(CC)OC(C)C(N)=O | 0 |
| C=C(CC)OC(C)/C=[NH+]\[O-] | 62 |
| C=C(CC)O/C(C)=C\NO | 64 |
| C=C(CC)O[C@H](C)[C@@H]1NO1 | 71 |

| isomer | energy |
|---|---|
| O=C1C[C@@H]2NC[C@@H]2[C@H]1Br | 0 |
| O=C1CN2CC(C2)C1Br | 10 |
| C=N/C=C\C(Br)C(=C)O | 18 |
| C=N/C=C/C(Br)C(=C)O | 18 |
| C=C(O)[C@H](Br)[C@@H]1C=NC1 | 24 |
| O/C(=C/Br)CN1C=CC1 | 37 |

| isomer | energy |
|---|---|
| CC1=N[C@H](C)[C@]1(C)Br | 0 |
| C/C=N\C(C)=C(/C)Br | 2 |
| C=C1N[C@H](C)[C@]1(C)Br | 7 |

| isomer | energy |
|---|---|
| Cl[C@]12C=CS[C@H](N1)S2 | 0 |
| S=CC/C(Cl)=N\C=S | 5 |
| S=CCC1(Cl)N=CS1 | 9 |
| C=CSC1N=C(Cl)S1 | 9 |